Calculated reactions and barriers (electronic energies, gas phase; reactants and products apart; machine-learned potential, ±4 kJ/mol)

N#CC=[C:3]=C[OH:4].OCC1O[C:2]1=[NH:1]>>N#C/C=[C:3](/C=[O:4])[C@:2]1([NH2:1])O[C@H]1CO
broken O4-H5; formed N1-H5, C2-C3
barrier 56 kJ/mol   ΔE -215 kJ/mol

C(=C[OH:5])=[CH:4][C:3]#[N:2].OCC1OC1=[NH:1]>>C(C=[O:5])#[CH:4].OCC1OC1=[NH:1].[NH+:2]#[C-:3]
broken N1-H6, C3-C4, O5-H7; formed N1-H7, H6-N2
barrier 189 kJ/mol   ΔE 158 kJ/mol